Isomers by computed energy, kcal/mol (gas phase, electronic energies; best shapes found; ±0.8 kcal/mol)

CC(=S)SCOC[Si](C)(C)N  0
CC1(SN)SCOC[Si]1(C)C  13
C=C(SN)[Si](C)(C)COCS  32
C=[Si](C)C(C)(SN)SCOC  59